Addition: 15 computed examples (gas phase, no zero-point energy; relative to separate molecules; closed-shell steps only)

(reaction energy, barrier; kJ/mol)
- C=CC(=O)C#N.P/C=C/CSCl → C[C@@H](C(=O)C#N)[C@@H](C=P)CSCl: -95 ± 4, 76 ± 4
- CCC1=NC1Br.S/C=C1/CO1 → CC[C@@]1([C@@]2(C=S)CO2)N[C@H]1Br: -154 ± 3, 77 ± 3
- C[SiH](O)CO.N=C1C=C1Cl → C[Si](O)(CO)NC1=C(Cl)C1: -205 ± 3, 94 ± 3
- CC1C(O)=C1S.CN1CC(Cl)=N1 → C[C@@H]1C(=S)[C@@]1(O)N1[C@@H](Cl)CN1C: -125 ± 4, 111 ± 4
- C1=NO[C@@H]2C[C@H]12.C=C(N)PF → [NH2+]=C(C[C@@H]1[N-]O[C@@H]2C[C@H]12)PF: 99 ± 9, 112 ± 3
- C/C(O)=C/NS.N#CC(=S)SN → CC(=O)C(NS)C(=N)C(=S)SN: -71 ± 4, 118 ± 4
- CC1(N)C=C1N.O=C1CCCN1 → C[C@@]1(N)C(=N)[C@H]1[C@@]1(O)CCCN1: -14 ± 4, 136 ± 4
- C=C(Cl)C(F)Br.SCC1=CCO1 → F/C(Br)=C(/Cl)CC1(CS)CCO1: -116 ± 4, 156 ± 4
- C#CC(=N)SBr.C/N=c1/ncos1 → C=NC1(/C=C/C(=N)SBr)N=COS1: -117 ± 4, 165 ± 4
- C=C(N)C=O.CCPC(C)=O → C=C(C=O)NC(C)(O)PCC: -22 ± 3, 183 ± 3
- C=C1SCCS1.CSCC#N → CSC=C=NCC1SCCS1: 35 ± 3, 200 ± 3
- NC(=S)OC=S.OCC1=NCC1 → N[C@@H](OC=S)S[C@@]1(CO)CC=N1: -19 ± 4, 208 ± 4
- C=C(N)C=O.CCPC(C)=O → CCPC(C)OCC(N)=C=O: 71 ± 3, 247 ± 3
- CC(C)NC=O.O=C=S → CC(C)/N=C\OC(=O)S: 89 ± 3, 253 ± 3
- C=C(N)C=O.CCPC(C)=O → CC(=O)PCCC/C(N)=C\O: -18 ± 3, 256 ± 3